C=C=CNC(C)=O with 12 partners: lowest calculated barriers found (electronic energies, gas phase; relative to separate molecules; products apart, ions in contact; closed-shell steps only; ±0.6 kcal/mol)

barrier and reaction energy in kcal/mol
trimethylamine → C=C/C=N/C(C)=O.CN(C)C   27   -10
ozone → C=C1OOOC1NC(C)=O   1   -71
hydrogen bromide → C=C/C=[NH+]/C(C)=O.[Br-]   6   -19
hydrogen sulfide → C=C/C=N/C(C)=O.S   20   -10
ammonia → [CH2-]/C([NH3+])=C\NC(C)=O   32   28
ethanol → C=CC(NC(C)=O)OCC   52   -32
hydrogen fluoride → C=C/C=N/C(C)=O.F   19   -10
hydrazoic acid → CC(=O)N/C=C1/CN=NN1   19   -39
hydroxylamine → CC(=O)N/C=C(/C)ON   49   -35
silane → C=C=CNC(C)O[SiH3]   38   -23
methyl vinyl ether → COCCCC#CNC(C)=O   39   -16
hydrogen chloride → C=C=CNC(C)(O)Cl   14   6